Lowest calculated barriers found (gas phase, electronic energies; products apart)

Reactant: O[C@H]1CCN(S)[C@H](O)O1
Product: O=COC(O)CCNS
Barrier: 170 ± 3 kJ/mol
Reaction energy: 1 ± 3 kJ/mol

Reactant: O[C@H]1CCN(S)[C@H](O)O1
Product: O=CN(S)CCC(O)O
Barrier: 216 ± 3 kJ/mol
Reaction energy: -28 ± 3 kJ/mol

Reactant: O[C@H]1CCN(S)[C@H](O)O1
Product: O=CCCN(S)C(O)O
Barrier: 218 ± 3 kJ/mol
Reaction energy: 40 ± 3 kJ/mol

Reactant: O[C@H]1CCN(S)[C@H](O)O1
Product: O/C=C/CN(S)C(O)O
Barrier: 313 ± 3 kJ/mol
Reaction energy: 69 ± 3 kJ/mol

Reactant: O[C@H]1CCN(S)[C@H](O)O1
Product: CCN(S)C(O)OC=O
Barrier: 372 ± 3 kJ/mol
Reaction energy: -13 ± 3 kJ/mol

Reactant: C[C@H]1C[C@H]2C(=O)[Si@@H]12
Product: C=CC(=O)/[SiH]=C/C
Barrier: 136 ± 2 kJ/mol
Reaction energy: 0 ± 2 kJ/mol

Reactant: C#C/C=C(/SC)C(C)O
Product: C=C=C/C(SC)=C(\C)O
Barrier: 222 ± 3 kJ/mol
Reaction energy: -30 ± 3 kJ/mol

Reactant: C#C/C=C(/SC)C(C)O
Product: C#C/C=C(\C=C)SC.O
Barrier: 306 ± 3 kJ/mol
Reaction energy: 55 ± 3 kJ/mol

Reactant: C#C/C=C(/SC)C(C)O
Product: C#C[C@H]1C[C@H](O)[C@H]1SC
Barrier: 337 ± 9 kJ/mol
Reaction energy: 36 ± 3 kJ/mol

Reactant: C#C/C=C(/SC)C(C)O
Product: CC=C=C/C(=C\O)SC
Barrier: 347 ± 3 kJ/mol
Reaction energy: -15 ± 3 kJ/mol

Reactant: C#C/C=C(/SC)C(C)O
Product: CS[C@H]1C=C=CO[C@@H]1C
Barrier: 349 ± 3 kJ/mol
Reaction energy: 79 ± 3 kJ/mol

Reactant: CCN[C@](O)(C#N)[C@@H](O)Cl
Product: CCNC(O)(C#N)C=O.Cl
Barrier: 196 ± 3 kJ/mol
Reaction energy: 58 ± 3 kJ/mol

Reactant: CCN[C@](O)(C#N)[C@@H](O)Cl
Product: CCNC(O)=C=N.O=CCl
Barrier: 228 ± 3 kJ/mol
Reaction energy: 188 ± 3 kJ/mol